Calculated relative energies of isomers, kcal/mol (gas phase, electronic energies; best shapes found; ±0.3 kcal/mol)

isomer,energy
COc1ccc(C)o1,0.0
COC1=CC1C(C)=O,46.9
COC1=CC/1=C(\C)O,67.4